Computed reactions, easiest found (electronic energies, gas phase; reactants and products apart; machine-learned potential, ±3 kJ/mol)

reaction, barrier, reaction energy (kJ/mol)
COCNC(=O)C(N)F >> COCNC(=O)C=N.F  152  52
COCNC(=O)C(N)F >> COC/N=C(/O)C(N)F  218  68
COCNC(=O)C(N)F >> C=N.COC(=O)C(N)F  261  88
CC(O)(S)Cl.CNC(=N)O >> CC(=O)S.CNC(N)=O.Cl  -38  -60
CC(O)(S)Cl.CNC(=N)O >> CC(O)(S)Cl.CNC(N)=O  -31  -61
CC(O)(S)Cl.CNC(=N)O >> CC(O)=S.CNC(N)=O.Cl  100  -52